Computed barriers and reaction energies (gas phase, electronic energies; reactants and products apart; from a machine-learned potential)

O=NCC1=N[C:1](=O)[C:2](=O)[O:3]1>>O=NCC(N=[C:1]=O)=[O:3].[O+]#[C-:2]
broken C1-C2, C2-O3
barrier 0.94 ± 0.03 eV   reaction energy -0.10 ± 0.03 eV

O=NC[C:1]1=[N:2][C:3](=O)[C:4](=O)[O:5]1>>O=NC[C:1]#[N:2].O=[C:4]=[O:5].[O+]#[C-:3]
broken C1-O5, N2-C3, C3-C4
barrier 1.62 ± 0.03 eV   reaction energy -0.43 ± 0.03 eV

O=C1N=C([CH2:2]N=[O:1])OC1=O>>O=C1N=C(/[CH:2]=N/[OH:1])OC1=O
broken C2-H3; formed O1-H3
barrier 2.42 ± 0.03 eV   reaction energy -0.80 ± 0.03 eV

O=N[CH2:1]C1=[N:2]C(=O)C(=O)O1>>O=N/[CH:1]=C1/OC(=O)C(=O)[NH:2]1
broken C1-H3; formed N2-H3
barrier 2.65 ± 0.03 eV   reaction energy -0.53 ± 0.03 eV


O=C1CO[CH:1]([OH:2])[O:3]1>>O=C(CO[CH:1]=[O:2])[OH:3]
broken C1-O3, O2-H4; formed O3-H4
barrier 1.72 ± 0.01 eV   reaction energy -0.35 ± 0.01 eV

O=C1C[O:1][CH:2]([OH:3])O1>>O=C(C[OH:1])O[CH:2]=[O:3]
broken O1-C2, O3-H4; formed O1-H4
barrier 1.94 ± 0.01 eV   reaction energy 0.23 ± 0.01 eV

O=[C:1]1CO[CH:2](O)[O:3]1>>O=[CH:1]CO[C:2](O)=[O:3]
broken C1-O3, C2-H4; formed C1-H4
barrier 3.01 ± 0.01 eV   reaction energy -0.03 ± 0.01 eV


CN(C)SC#[N:1].O=C=[C:2]=NCF>>CN(C)[S+]=C=[N:1][C:2](=C=O)[N-]CF
formed N1-C2
barrier 1.30 ± 0.04 eV   reaction energy 0.71 ± 0.09 eV